Isomers by computed energy, kcal/mol (gas phase, electronic energies; best shapes found; ±0.5 kcal/mol)

C=C(C#CF)C=N < FC=C=C1C=NC1 < FC#CC1=CNC1
0.0, 1.8, 18.8